Calculated reactions, lowest barriers found (electronic energies, gas phase; reactants and products apart; closed-shell steps only; machine-learned potential)

Reactant: O=CC/C=C\C(F)F
Product: F.O=C/C=C/C=C/F
Barrier: 58 ± 1 kcal/mol
Reaction energy: 10 ± 1 kcal/mol

Reactant: O=CC/C=C\C(F)F
Product: FC(F)C1CC=CO1
Barrier: 63 ± 1 kcal/mol
Reaction energy: -5 ± 1 kcal/mol

* * *

Reactant: C=CO.COCOCCC(=O)O
Product: C=COC(O)(O)CCOCOC
Barrier: 40 ± 1 kcal/mol
Reaction energy: 0 ± 1 kcal/mol

Reactant: C=CO.COCOCCC(=O)O
Product: COCOC/C=C(\O)OCCO
Barrier: 53 ± 1 kcal/mol
Reaction energy: 13 ± 1 kcal/mol

* * *

Reactant: C[Si](C)(C)COCOC[SiH3]
Product: C=[O+][CH2-].C[Si](C)(C)OC[SiH3]
Barrier: 61 ± 1 kcal/mol
Reaction energy: 41 ± 1 kcal/mol

Reactant: C[Si](C)(C)COCOC[SiH3]
Product: C[SiH2]OCOC[Si](C)(C)C
Barrier: 62 ± 1 kcal/mol
Reaction energy: -48 ± 1 kcal/mol

Reactant: C[Si](C)(C)COCOC[SiH3]
Product: CC[Si](C)(C)OCOC[SiH3]
Barrier: 71 ± 1 kcal/mol
Reaction energy: -36 ± 1 kcal/mol

Reactant: C[Si](C)(C)COCOC[SiH3]
Product: COC[Si](C)(C)C.O=C[SiH3]
Barrier: 72 ± 1 kcal/mol
Reaction energy: 15 ± 1 kcal/mol

Reactant: C[Si](C)(C)COCOC[SiH3]
Product: C[Si](C)(C)C[SiH2]COCO
Barrier: 85 ± 2 kcal/mol
Reaction energy: -28 ± 1 kcal/mol

Reactant: C[Si](C)(C)COCOC[SiH3]
Product: COCOC([SiH3])[Si](C)(C)C
Barrier: 88 ± 1 kcal/mol
Reaction energy: -2 ± 1 kcal/mol

Reactant: C[Si](C)(C)COCOC[SiH3]
Product: C.C=[Si](C)COCOC[SiH3]
Barrier: 99 ± 1 kcal/mol
Reaction energy: 50 ± 1 kcal/mol

* * *

Reactant: OCCCOCOCc1ccccc1
Product: C=COCOCc1ccccc1.CO
Barrier: 94 ± 2 kcal/mol
Reaction energy: 25 ± 1 kcal/mol